Calculated reactions (gas phase, electronic energies; closed-shell steps only)

CC[SiH](NCCl)[BH-]1C[NH2+]1

| product | barrier (eV) |
|---|---|
| C=[NH+][SiH](CC)[BH-]1C[NH2+]1.[Cl-] | 1.19 ± 0.03 |
| BNC[SiH](CC)NCCl | 1.95 ± 0.03 |
| CC/[SiH]=N\CCl.[BH2-]1C[NH2+]1 | 3.24 ± 0.03 |

---

C=C1COC(=O)N1C

| product | barrier (eV) |
|---|---|
| CN=C1CC1.O=C=O | 2.73 ± 0.03 |
| C=C1COC(OC)=N1 | 3.64 ± 0.02 |
| C/N=C1/COC(=O)C1 | 3.99 ± 0.02 |
| C=C(C=O)N(C)C=O | 4.26 ± 0.02 |
| C=C(COC)N=C=O | 4.67 ± 0.09 |
| C#CCOC(=O)NC | 5.28 ± 0.02 |